Retro-[2+2] cycloaddition: 12 computed examples (gas phase, no zero-point energy; products apart; closed-shell steps only)

reaction energy, barrier in kcal/mol
C[C@@H](CBr)O[C@@]1(C)NCO1>>C=O.CC(=N)OC(C)CBr  0.5 ± 0.7  38.3 ± 0.7
S=C1C=CO1>>C#C.O=C=S  -18.5 ± 0.4  44.7 ± 0.4
NCSCC1(CN)C=CO1>>C#C.NCSCC(=O)CN  15.6 ± 0.7  74.2 ± 0.7
CC[C@@](Br)(SC)[C@@H]1NCO1>>C=N.CCC(Br)(C=O)SC  2.8 ± 0.7  40.8 ± 0.7
O=C1CCO[C@@]12C[C@H](F)O2>>C=CF.O=C1CCOC1=O  10.2 ± 0.7  60.6 ± 0.7
C[C@@]1(N)O[C@@H]2SCCN21>>C1=NCCS1.CC(N)=O  -14.4 ± 0.7  32.9 ± 0.6
C=CN1CCC1=O>>C=C.C=CN=C=O  18.7 ± 0.5  58.3 ± 0.5
O=C1CCO[C@@]12C[C@H](F)O2>>C=C1OCCC1=O.O=CF  3.7 ± 0.7  39.2 ± 0.7
C[C@@H](CBr)O[C@@]1(C)NCO1>>C=N.CC(=O)OC(C)CBr  -10.2 ± 0.7  42.8 ± 0.7
SCC1(Br)OCO1>>C=O.O=C(Br)CS  -3.9 ± 0.5  40.1 ± 0.5
CCO[C@@H]1OO[C@@]1(C)Br>>CC(=O)Br.CCOC=O  -80.1 ± 0.6  28.0 ± 2.1
C[C@@H]1O[C@]12NCO2>>C=N.CC1OC1=O  1.9 ± 0.5  38.3 ± 0.5